[1,5] hydrogen shift, calculated (electronic energies, gas phase; closed-shell steps only; from a machine-learned potential)

(barrier, reaction energy; kcal/mol)
FC(F)(F)c1cnn[nH]1 → FC(F)(F)C1C=NN=N1: 58.4 ± 0.7, 24.0 ± 0.6
COCc1cnn[nH]1 → COCc1cn[nH]n1: 50.6 ± 0.6, -3.5 ± 0.6
CCOCC(Cl)=C=S → C/C=[O+]/C/C(Cl)=C/[S-]: 38.3 ± 2.1, 36.2 ± 2.1
CC#CC#C/C=C/C → C=C=C=C=C/C=C/C: 80.7 ± 0.3, 9.7 ± 0.3
C=Cc1cnn[nH]1 → C=CC1C=NN=N1: 57.2 ± 0.5, 28.0 ± 0.5
N#Cc1cnn[nH]1 → N#Cc1cn[nH]n1: 50.9 ± 0.5, -4.8 ± 0.5